Lowest calculated barriers found (electronic energies, gas phase; reactants and products apart; from a machine-learned potential, ±3 kJ/mol)

Reactant: B.C[Si](C)(Cl)CCC#N
Product: BC(CC#N)[Si](C)(C)Cl.[H][H]
Barrier: 80 kJ/mol
Reaction energy: -6 kJ/mol

Reactant: B.C[Si](C)(Cl)CCC#N
Product: BC[Si](C)(Cl)CCC#N.[H][H]
Barrier: 85 kJ/mol
Reaction energy: -6 kJ/mol

Reactant: B.C[Si](C)(Cl)COC(F)(F)F
Product: BC(OC(F)(F)F)[Si](C)(C)Cl.[H][H]
Barrier: 86 kJ/mol
Reaction energy: -3 kJ/mol

Reactant: B.C[Si](C)(Cl)COC(F)(F)F
Product: BF.C[Si](C)(Cl)COC(F)F
Barrier: 170 kJ/mol
Reaction energy: -175 kJ/mol

Reactant: B.C[Si](C)(Cl)COC(F)(F)F
Product: CC[Si](C)(F)Cl.[BH3-][O+]=C(F)F
Barrier: 230 kJ/mol
Reaction energy: -174 kJ/mol

Reactant: B.C[Si](C)(Cl)Cc1ccc(C(F)(F)F)cc1
Product: B[C@]1(C(F)(F)F)C=C[C@@H](C[Si](C)(C)Cl)C=C1
Barrier: 148 kJ/mol
Reaction energy: 12 kJ/mol

Reactant: Cc1ccc(C[Si](C)(C)Cl)cc1.FB(F)F
Product: C[Si](C)(F)Cl.Cc1ccc(CB(F)F)cc1
Barrier: 217 kJ/mol
Reaction energy: -11 kJ/mol

Reactant: CCC[Si](C)(C)Cl.FB(F)F
Product: CCCB(F)F.C[Si](C)(F)Cl
Barrier: 177 kJ/mol
Reaction energy: -19 kJ/mol

Reactant: CCC[Si](C)(C)Cl.FB(F)F
Product: CB(F)F.CCC[Si](C)(F)Cl
Barrier: 203 kJ/mol
Reaction energy: -22 kJ/mol

Reactant: CCC[Si](C)(C)Cl.FB(F)F
Product: CCC(B(F)F)[Si](C)(C)Cl.F
Barrier: 235 kJ/mol
Reaction energy: 118 kJ/mol

Reactant: CCC[Si](C)(C)Cl.FB(F)F
Product: C[Si](C)(Cl)CCCB(F)F.F
Barrier: 254 kJ/mol
Reaction energy: 130 kJ/mol

Reactant: C[Si](C)(Cl)CF.FB(F)F
Product: C[Si](C)(F)CF.FB(F)Cl
Barrier: 115 kJ/mol
Reaction energy: 29 kJ/mol

Reactant: C[Si](C)(Cl)CF.FB(F)F
Product: C[Si](Cl)(CF)CB(F)F.F
Barrier: 234 kJ/mol
Reaction energy: 117 kJ/mol